Addition, calculated reaction energy and barrier (gas phase, electronic energies; relative to separate molecules; closed-shell steps only)

(reaction energy, barrier; kcal/mol)
- C=P(C)(C)C.CSCCBr → CSCC(Br)P(C)(C)(C)C: 1.4 ± 0.7, 23.3 ± 0.7
- C=C(C)CCBr.C=COC → C=C(CCBr)CC(C)OC: -21.7 ± 0.7, 40.1 ± 0.7
- Br.FC(F)(F)c1ccc(CCBr)cc1 → FC(F)(F)C1=CC=C(CCBr)C(Br)C1: 9.8 ± 1.0, 44.2 ± 1.0
- BO.N#CCCCBr → N=C(BO)CCCBr: -14.2 ± 0.6, 46.2 ± 0.6
- BrCCOc1ccccc1.C=CC=C → C/C=C\CC(Br)COc1ccccc1: -23.4 ± 1.0, 54.8 ± 2.2
- BrCCC1CC1.C=P → CPC(CBr)C1CC1: -28.2 ± 0.6, 71.6 ± 0.6